Loss of ethane, calculated (electronic energies, gas phase; products apart; closed-shell steps only; machine-learned potential, ±3 kJ/mol)

reaction energy, barrier in kJ/mol
CC[C@@H](Cl)[C@](S)(CC)OC → CC.CCC(Cl)C(=S)OC: 31, 341
CC[C@@H](N)[C@@H](C)CF → C/C(=C/N)CF.CC: 76, 462
CCSC(S)(CC)COCN → CC.CCSC(=S)COCN: 58, 351
CCC(S)OCC(C)=O → CC.CC(=O)COC=S: 51, 331
CCO/C(C)=N\CPF → CC.CC(=O)/N=C/PF: 22, 271
CCC(O)C=S → CC.O=CC=S: 76, 398